[1,2] hydrogen shift: 6 computed examples (gas phase, no zero-point energy; closed-shell steps only; ±2 kJ/mol)

barrier, reaction energy in kJ/mol
- N=NC1=[C-][N+](O)=CC1 → N=NC1[C]N(O)C=C1: 141, -8
- C=C1CNCCN1O → C=C1CNCC[NH+]1[O-]: 200, 92
- NCC1CC=CN1 → NCC1CC[C]N1: 267, 118
- CC12CCCN1C2 → CC12[CH-][NH+]1CCC2: 272, 206
- CN(CO)C(O)P → C[NH+](CO)[C-](O)P: 316, 214
- CC1=C(C)C(O)(O)OC1 → CC1=C(C)C(O)(O)[OH+][CH-]1: 343, 305